Computed activation energies (gas phase, electronic energies; relative to separate molecules; closed-shell steps only; from a machine-learned potential)

Start: C#COC(C)C.C=C(F)BNO

| product | barrier (eV) |
|---|---|
| C=C(F)B(/C=C/OC(C)C)NO | 1.21 ± 0.04 |
| C=C(F)BNOC(=C)OC(C)C | 1.64 ± 0.04 |
| C=C(F)BN(O)C(=C)OC(C)C | 2.21 ± 0.04 |

---

Start: C=CN(C)C.COC(=O)OCS

| product | barrier (eV) |
|---|---|
| COC(=O)O[C@@H](S)[C@@H](C)N(C)C | 2.25 ± 0.04 |
| COC(=O)OCCC(S)N(C)C | 3.00 ± 0.04 |
| COCC(C(=O)OCS)N(C)C | 3.02 ± 0.04 |
| COC(=O)OC(S)CCN(C)C | 3.94 ± 0.04 |

---

Start: COC(=O)OCP(C)C.CS

| product | barrier (eV) |
|---|---|
| COC(O)(OCP(C)C)SC | 1.82 ± 0.03 |
| CO.CSC(=O)OCP(C)C | 2.17 ± 0.03 |
| COC(=O)SC.CP(C)CO | 2.19 ± 0.03 |
| COC(OCP(C)C)OSC | 4.59 ± 0.03 |

---

Start: FCC1CN2CC2=C1Cl

| product | barrier (eV) |
|---|---|
| FCC1CN=CC=C1Cl | 2.60 ± 0.09 |
| C=C1CN2CC2=C1Cl.F | 2.77 ± 0.03 |
| FCC1=C(Cl)[C-]2C[NH+]2C1 | 3.01 ± 0.03 |
| CC1=NCC(CF)=C1Cl | 3.69 ± 0.09 |

---

Start: C=C/C=C/OC.COC(=O)OCCCl

| product | barrier (eV) |
|---|---|
| C/C=C\[C@@H](OC)[C@@H](Cl)COC(=O)OC | 2.40 ± 0.10 |
| COC/C=C\CCOC(=O)OCCCl | 2.79 ± 0.10 |
| CO/C=C/C(C)COC(=O)OCCCl | 3.94 ± 0.04 |

---

Start: CPCC=O

| product | barrier (eV) |
|---|---|
| C=CO.C=P | 2.03 ± 0.02 |
| C=COPC | 2.31 ± 0.02 |
| CP1CC1O | 2.46 ± 0.02 |
| C=PCCO | 2.56 ± 0.02 |
| C=O.C=PC | 2.81 ± 0.02 |
| CP/C=C\O | 3.00 ± 0.02 |
| CP1CCO1 | 3.49 ± 0.02 |

---

Start: C=C/C=C/C#N.[CH2-][S+](C)C

| product | barrier (eV) |
|---|---|
| C=CC([CH-]C#N)C[S+](C)C | 0.55 ± 0.03 |

---

Start: CCCOC(=O)OC.O

| product | barrier (eV) |
|---|---|
| CCCOC(O)(O)OC | 1.95 ± 0.02 |
| CCCO.COC(=O)O | 2.28 ± 0.02 |
| CCCOC(=O)O.CO | 2.28 ± 0.02 |